Lowest calculated barriers found (gas phase, electronic energies; relative to separate molecules; products apart, ions in contact; closed-shell steps only)

Cc1ccc(CN=[N+]=[N-])cc1.O=[N+]([O-])O
* Cc1ccc(CN([N+](=[N-])O)[N+](=O)[O-])cc1, barrier 263 ± 4 kJ/mol   ΔE = 143 ± 4 kJ/mol

---

C=[N+](C)[O-].CN=[N+]=[N-]
* CN=[N+]=NCN(C)[O-], barrier 158 ± 9 kJ/mol   ΔE = 66 ± 9 kJ/mol

---

C=[N+](C)[O-].CS(=O)(=O)CN=[N+]=[N-]
* C=[N+](C)OCS(C)(=O)=O.[N-]=[N+]=[N-], barrier 194 ± 4 kJ/mol   ΔE = 115 ± 4 kJ/mol
* C=NC.COS(=O)(=O)CN=[N+]=[N-], barrier 340 ± 4 kJ/mol   ΔE = -121 ± 4 kJ/mol

---

CC(=O)CCN=[N+]=[N-].O=[O+][O-]
* CC1(CCN=[N+]=[N-])OOOO1, barrier 81 ± 3 kJ/mol   ΔE = 26 ± 3 kJ/mol

---

O=[O+][O-].[N-]=[N+]=NCS
* O=[O+]O.[N-]=[N+]=NC[S-], barrier 73 ± 9 kJ/mol   ΔE = 10 ± 9 kJ/mol

---

O=COO.[N-]=[N+]=NCS
* O=CO.[N-]=[N+]=NC[SH]=O, barrier 81 ± 3 kJ/mol   ΔE = -159 ± 3 kJ/mol
* O=CO.O=N/N=N/CS, barrier 164 ± 3 kJ/mol   ΔE = -66 ± 3 kJ/mol
* C=S.O.O=C=O.[N-]=[N+]=N, barrier 192 ± 9 kJ/mol   ΔE = -256 ± 3 kJ/mol